Reactions found by calculation (gas phase, no zero-point energy; relative to the pair in contact; products in contact; ±0.03 eV)

reactant: C[C:3]#[O+].O=[C:1](CC1CO1)[Cl:2]
product: C[C:3](=O)[Cl:2].[O+]#[C:1]CC1CO1
bonds: broken C1-Cl2; formed Cl2-C3
barrier: 0.63 eV
reaction energy: 0.25 eV

reactant: C[C:3]#[O+:4].ClC([CH2:1]C1CO1)=[O:2]
product: C[C:3]([O:2]/C(Cl)=[CH:1]\C1CO1)=[OH+:4]
bonds: broken C1-H5; formed O2-C3, H5-O4
barrier: 1.42 eV
reaction energy: 0.45 eV

reactant: C[C:5]#[O+].ClC([CH2:1][CH:3]1C[O:4]1)=[O:2]
product: C[C:5](=O)/[O+:2]=C(Cl)/[CH:1]=[CH:3]/C[OH:4]
bonds: broken C1-H6, C3-O4; formed O2-C5, O4-H6
barrier: 1.91 eV
reaction energy: -0.47 eV

reactant: C[C:5]#[O+].ClC([CH2:1][CH:3]1C[O:4]1)=[O:2]
product: C[C:5](=O)/[O+:2]=C(Cl)\[CH:1]=[CH:3]\C[OH:4]
bonds: broken C1-H6, C3-O4; formed O2-C5, O4-H6
barrier: 1.95 eV
reaction energy: -0.47 eV

reactant: CC(OC[C:1](=O)[Cl:2])=[O:3].O=[N+:4]=O
product: CC1=[O+:3][C:1](=O)CO1.O=[N+:4]([O-])[Cl:2]
bonds: broken C1-Cl2; formed C1-O3, Cl2-N4
barrier: 0.53 eV
reaction energy: -0.31 eV

reactant: CC#C[CH2:1]C(=O)Cl.[Cl-:2]
product: CC#C/[CH:1]=C(/[O-])Cl.[ClH:2]
bonds: broken C1-H3; formed H3-Cl2
barrier: 0.61 eV
reaction energy: 0.51 eV

reactant: CC#C[CH2:1][C:2](=O)[Cl:3].[Cl-:4]
product: CC#C[CH2:1][Cl:4].[Cl-:3].[O+]#[C-:2]
bonds: broken C1-C2, C2-Cl3; formed C1-Cl4
barrier: 1.85 eV
reaction energy: 0.51 eV

reactant: C[C:4]#C[CH2:1][C:2](=O)[Cl:3].[Cl-:5]
product: C[C:4](=C=[CH2:1])[Cl:5].[Cl-:3].[O+]#[C-:2]
bonds: broken C1-C2, C2-Cl3; formed C4-Cl5
barrier: 2.00 eV
reaction energy: 0.56 eV

reactant: C[C:4]#[C:3][CH2:1]C(Cl)=[O:2].[Cl-]
product: C[c:4]1[o:2]c(Cl)[cH:1][cH:3]1.[Cl-]
bonds: broken C1-H5; formed O2-C4, C3-H5
barrier: 2.14 eV
reaction energy: -0.83 eV

reactant: CC#[C:4][CH2:1][C:2](=O)[Cl:3].[Cl-:5]
product: CC#[C:4][C:2](=O)[CH2:1][Cl:5].[Cl-:3]
bonds: broken C1-C4, C2-Cl3; formed C1-Cl5, C2-C4
barrier: 2.50 eV
reaction energy: 0.23 eV